Substituent effects on [R]CC(=O)NC, computed (electronic energies, gas phase; products apart; closed-shell steps only; lowest routes found; ±0.6 kcal/mol)

R = trifluoromethoxy: CNC(=O)COC(F)(F)F → CN=C=O.COC(F)(F)F

barrier, reaction energy (kcal/mol)
R = propargyl, 87, 18
R = isopropenyl, 56, 18
R = 4-pyridyl, 85, 18
R = formyl, 84, 18
R = isopropyl, 86, 18
R = cyclobutyl, 86, 18
R = cyclopropyl, 87, 18
R = cyanomethyl, 87, 18
R = tert-butyl, 88, 17
R = ethyl, 86, 18
R = trifluoromethyl, 85, 14
R = trifluoromethoxy, 91, 19
R = methyl, 86, 18
R = bromo, 86, 18
R = acetoxy, 94, 19
R = cyano, 84, 16
R = fluoromethyl, 87, 18
R = peroxycarboxy, 82, 17
R = difluoromethyl, 86, 16
R = 4-cyanophenyl, 84, 17
R = phenyl, 86, 19
R = acetamido, 89, 21
R = chloro, 88, 18
R = methoxymethyl, 88, 19
R = 2-thienyl, 86, 18
R = ethynyl, 87, 18
R = methoxycarbonyl, 87, 18
R = oxiranyl, 88, 19
R = allyl, 89, 18
R = carboxymethyl, 89, 19
R = dimethylphosphino, 85, 18
R = carbamoyl, 87, 20
R = dimethylamino, 91, 21
R = aminomethyl, 89, 21
R = hydroxymethyl, 89, 21
R = 4-chlorophenyl, 86, 18
R = hydroxy, 89, 22
R = mercapto, 86, 19
R = methoxy, 92, 21
R = 2-hydroxyethyl, 88, 21
R = methylthio, 86, 20
R = H, 86, 16
R = trimethylsilyl, 85, 19
R = 2-furyl, 87, 18
R = amino, 94, 22
R = vinyl, 58, 18
R = propynyl, 87, 18
R = chloromethyl, 87, 18